Calculated relative energies of isomers, kcal/mol (gas phase, electronic energies; best shapes found; ±0.6 kcal/mol)

isomer,energy
N=C=NC1CCCC1,0.0
NC1=NC[C@@H]2CC[C@H]12,1.1
N=C1NC[C@H]2C[C@@H]1C2,2.9
CC/C=C/CN=C=N,16.8
N#CNCC1CCC1,17.3
N=C=NCC1CCC1,20.9
C1C[C@@H]2[C@H]1CN1N[C@@H]21,44.6

isomer,energy
N#CNCCCl,0.0
CC(Cl)N=C=N,1.6
N=C=NCCCl,4.1
N=C/N=C/CCl,9.8
NC1=NC1CCl,22.4

isomer,energy
C=C([C@H](C)Br)[C@@H](F)Br,0.0
CC(Br)/C(=C/Br)CF,0.7
C[C@]1(Br)C[C@H]1[C@@H](F)Br,5.5
C[C@H](Br)[C@H]1C[C@@]1(F)Br,7.9

isomer,energy
CC(=[NH2+])/C([S-])=C/O,0.0
CC(=N)C(=S)CO,7.3
C=C(N)C(=S)CO,8.4
N=C1CC1(S)CO,34.2
CC(=[NH2+])C1([S-])CO1,36.7

isomer,energy
C=C1COC(C)CC1(C)C,0.0
C=C1COC(CC)C1(C)C,2.7
C=C(CO)C(C)(C)/C=C/C,15.9

isomer,energy
N=C1NCCC(=O)O1,0.0
N#CNCCC(=O)O,2.9
N=C=NCCC(=O)O,8.0
N=C1N=CCC(O)O1,21.5
N=C=NCC=C(O)O,32.5